Lowest calculated barriers found (gas phase, no zero-point energy; reactants and products apart)

# Cc1cc(F)n(C)n1.NCC(N)=C=S
  CC1=CC(F)(/C([S-])=C(\N)CN)[N+](C)=N1   activation energy 26.3 ± 2.2 kcal/mol; ΔE 2.6 ± 2.2 kcal/mol
  C[C@@H]1[N-][N+](C)=C(F)[C@H]1NCC(N)=C=S   activation energy 84.8 ± 2.2 kcal/mol; ΔE 33.8 ± 1.0 kcal/mol

---

# C=C[C@@H](C)[C@@](O)(CC)OC
  C=CC(C)C(=O)CC.CO   activation energy 47.4 ± 0.4 kcal/mol; ΔE 12.1 ± 0.4 kcal/mol
  C=CC(C)/C(O)=C/C.CO   activation energy 68.2 ± 0.4 kcal/mol; ΔE 21.8 ± 0.4 kcal/mol
  CC[C@]1(OC)O[C@H](C)[C@H]1C   activation energy 69.8 ± 0.4 kcal/mol; ΔE 3.2 ± 0.4 kcal/mol
  CC[C@]1(OC)OCC[C@H]1C   activation energy 77.0 ± 0.4 kcal/mol; ΔE -9.0 ± 0.4 kcal/mol
  C=CC(C)C(=O)OC.CC   activation energy 83.6 ± 0.4 kcal/mol; ΔE -1.1 ± 0.4 kcal/mol